Calculated reactions, lowest barriers found (gas phase, electronic energies; relative to separate molecules; closed-shell steps only; from a machine-learned potential)

reaction, barrier, reaction energy (kJ/mol)
C1=C[C@H]2S[C@@H]12.OCCN=C=S>>OC/C=N/C(=S)[C@@H]1C[C@H]2S[C@H]21  122 ± 3  -110 ± 3
O=C(O)C1=CC1.O=C1CN1[SiH3]>>O=C=CN([SiH3])[C@@H]1C[C@H]1C(=O)O  82 ± 3  -216 ± 3
O=C(O)C1=CC1.O=C1CN1[SiH3]>>O=C1CN1[SiH2]OC(O)=C1CC1  90 ± 3  -204 ± 3
O=C(O)C1=CC1.O=C1CN1[SiH3]>>O=C1CN1[SiH2]OC(O)C1=CC1  109 ± 3  -133 ± 3
C=C[C@@H]1C[C@]12NCC2=N>>C=CC(C)C1=NCC1=N  259 ± 9  -58 ± 3
C=C[C@@H]1C[C@]12NCC2=N>>C=C=CCC1=C(N)CN1  272 ± 3  47 ± 3
C=C[C@@H]1C[C@]12NCC2=N>>N=C1CN2CC[C@@H]3C[C@@]132  337 ± 9  -38 ± 3
C=C[C@@H]1C[C@]12NCC2=N>>C=C[C@@H]1C[C@@H]1NCC#N  373 ± 3  -79 ± 3